OCc1ccc[nH]1 with 6 partners: lowest calculated barriers found (gas phase, electronic energies; relative to separate molecules; from a machine-learned potential, ±0.03 eV)

| partner | products | barrier (eV) | reaction energy (eV) |
|---|---|---|---|
| formic acid | O=COC1(CO)CC=CN1 | 1.33 | 0.21 |
| isoprene | C/C=C(/C)Cc1cc[nH]c1CO | 1.95 | -0.96 |
| acetic acid | CC(=O)OC1C=C(CO)NC1 | 1.64 | 0.39 |
| phenol | O=C1C=CC=C[C@@H]1[C@@H]1C=C(CO)NC1 | 1.60 | 0.78 |
| 1,3-butadiene | C=C[C@@H](C)[C@H]1C=CN/C1=C\O | 1.73 | -0.04 |
| phosphine | OCC1(P)C=CCN1 | 1.74 | 0.15 |